Isomers by computed energy, kcal/mol (electronic energies, gas phase; best shapes found; from a machine-learned potential, ±0.9 kcal/mol)

N#Cc1c([O-])ccc(O)c1CC=O < N#CC1=C([O-])C=CC(=O)C1CC=O < N#CC1=C([O-])C=CC(=O)C1/C=C/O < N#CC1(CC=O)C=C([O-])C=CC1=O
0, 10, 23, 26

CNC(C)/N=C1/CS1 < CNC(C)N1CC1=S < C=C1SN1C(C)NC
0, 14, 20